Ring opening, calculated reaction energy (electronic energies, gas phase; closed-shell steps only)

reaction energy in kcal/mol
OC1CC=C1CCl | C=C/C(=C/O)CCl | -12 ± 1
CCO[C@]1(N)C=C[C@@H]1C | C/C=C/C=C(/N)OCC | -14 ± 1
C[C@]1(C(=O)CS)N[C@H]1C#CN | C/C(NC=C=C=[NH2+])=C(/[O-])CS | -1 ± 1
CCO[C@]1(N)C=C[C@@H]1C | C/C=C\C=C(/N)OCC | -16 ± 1
O=CC1N=C[C]O1 | O=C=C/N=C\C=O | -34 ± 1
C[C@H]1N=N[C@@H]1[SiH3] | C/C=N\N=C/[SiH3] | -11 ± 1
C=C1CC=C1C(C)/N=N/CC | C=C=C(C=C)C(C)/N=N/CC | +5 ± 1
C=C1O[C@H](C)C2=N[C@H](C)N12 | C=C1N=C(/N=C/C)C(C)O1 | -28 ± 1
O=C1C[C@H]2C(=C=S)S[C@@H]12 | [O-]C1=CSC(C#[S+])=CC1 | +13 ± 2
CCC1(C)CN=C1N | C=N/C(N)=C(/C)CC | +7 ± 1
CC(O)C1=COC1=O | CC(O)C(=C=O)C=O | -16 ± 1
C[C@H]1C[C@@H](N=S)ON(C)O1 | CC(C/C=N\[S-])O[N+](C)=O | +14 ± 2
O=C=NCC1CC=N1 | C=C/N=C/CN=C=O | -4 ± 1
C#CC1(CS)C=CC1 | C#C/C(=C\C=C)CS | -14 ± 1
CCC1(C)BN=C(NC)N1N | CC/C(C)=[BH-]/N=C(\N=[NH2+])NC | +54 ± 2